Calculated reactions, lowest barriers found (gas phase, electronic energies; reactants and products apart; closed-shell steps only)

Reactant: CN1OC1Br.NC1=NCC1=O
Product: CN(C=O)C(=O)/C(N)=N\CBr
Reaction energy: -98.8 ± 0.8 kcal/mol
Barrier: 24.8 ± 0.8 kcal/mol

Reactant: CC1(CC#N)CCC=CS1
Product: C/C(=C\C#N)CCCC=S
Reaction energy: 19.2 ± 0.7 kcal/mol
Barrier: 56.0 ± 0.7 kcal/mol

Reactant: CC1(CC#N)CCC=CS1
Product: C/C(=C/C#N)CC/C=C\S
Reaction energy: 18.9 ± 0.7 kcal/mol
Barrier: 67.9 ± 0.7 kcal/mol

Reactant: CC1(CC#N)CCC=CS1
Product: C=C=N.CC1=CCC=CS1
Reaction energy: 48.4 ± 0.7 kcal/mol
Barrier: 72.4 ± 0.7 kcal/mol

Reactant: CC1(CC#N)CCC=CS1
Product: C/C(=C/CCC=S)CC#N
Reaction energy: 21.6 ± 0.7 kcal/mol
Barrier: 77.9 ± 0.7 kcal/mol

Reactant: CC1(CC#N)CCC=CS1
Product: C/C(=C\CCC=S)CC#N
Reaction energy: 22.1 ± 0.7 kcal/mol
Barrier: 80.4 ± 0.7 kcal/mol

Reactant: O[C@H]1CN[C@@H]1Cl
Product: Cl.OC1C=NC1
Reaction energy: 19.0 ± 0.4 kcal/mol
Barrier: 29.2 ± 0.4 kcal/mol

Reactant: O[C@H]1CN[C@@H]1Cl
Product: ClC1=CCN1.O
Reaction energy: 18.7 ± 0.4 kcal/mol
Barrier: 81.2 ± 0.4 kcal/mol

Reactant: O[C@H]1CN[C@@H]1Cl
Product: CNC(Cl)C=O
Reaction energy: -13.1 ± 0.4 kcal/mol
Barrier: 81.2 ± 0.4 kcal/mol

Reactant: O[C@H]1CN[C@@H]1Cl
Product: ClC1C=CN1.O
Reaction energy: 19.9 ± 0.4 kcal/mol
Barrier: 82.3 ± 0.4 kcal/mol

Reactant: O[BH2-]/[NH+]=C/C(F)F
Product: OBNCC(F)F
Reaction energy: -47.1 ± 0.5 kcal/mol
Barrier: 25.4 ± 0.5 kcal/mol

Reactant: O[BH2-]/[NH+]=C/C(F)F
Product: O[BH-]1[NH2+]C1C(F)F
Reaction energy: -15.1 ± 0.5 kcal/mol
Barrier: 39.0 ± 0.6 kcal/mol

Reactant: O[BH2-]/[NH+]=C/C(F)F
Product: OB/N=C/C(F)F.[H][H]
Reaction energy: -0.7 ± 0.5 kcal/mol
Barrier: 46.5 ± 0.5 kcal/mol

Reactant: O[BH2-]/[NH+]=C/C(F)F
Product: [H][H].[O-]B/[NH+]=C/C(F)F
Reaction energy: 21.1 ± 0.5 kcal/mol
Barrier: 62.2 ± 0.5 kcal/mol

Reactant: CCCN(C)C1(C)CCC1
Product: C=CC(C)(C)N(C)CCC
Reaction energy: -0.3 ± 0.7 kcal/mol
Barrier: 90.3 ± 2.1 kcal/mol

Reactant: CCCN(C)C1(C)CCC1
Product: C=C(CCC)N(C)CCC
Reaction energy: -7.3 ± 0.7 kcal/mol
Barrier: 97.8 ± 0.7 kcal/mol

Reactant: CSC1=CC(N)=CC1
Product: CSC1C=CC(N)=C1
Reaction energy: 4.2 ± 0.6 kcal/mol
Barrier: 33.6 ± 0.6 kcal/mol

Reactant: CSC1=CC(N)=CC1
Product: CSC1=CCC(N)=C1
Reaction energy: 0.2 ± 0.6 kcal/mol
Barrier: 36.1 ± 0.6 kcal/mol

Reactant: CSC1=CC(N)=CC1
Product: NC1=CC2(CC1)CS2
Reaction energy: -1.0 ± 0.6 kcal/mol
Barrier: 67.7 ± 0.6 kcal/mol

Reactant: CSC1=CC(N)=CC1
Product: CSC1=CC(=N)CC1
Reaction energy: -5.4 ± 0.6 kcal/mol
Barrier: 68.2 ± 0.6 kcal/mol

Reactant: CSC1=CC(N)=CC1
Product: C/[S+]=C1\CC=C([NH-])C1
Reaction energy: 54.0 ± 2.1 kcal/mol
Barrier: 92.7 ± 0.6 kcal/mol

Reactant: CSC1=CC(N)=CC1
Product: C/[S+]=C1/CC=C([NH-])C1
Reaction energy: 54.1 ± 2.1 kcal/mol
Barrier: 94.5 ± 0.7 kcal/mol